Lowest calculated barriers found (gas phase, no zero-point energy; products in contact; ±0.5 kcal/mol)

product, barrier, reaction energy (kcal/mol)

**FCC(Cl)C[S-]**
FCC1CS1.[Cl-]	9	-9
F/C=C\CS.[Cl-]	37	-2
FC[C-](Cl)CS	45	+37
FC/C=C/S.[Cl-]	46	-4